Calculated start, saddle point and product (gas phase, electronic energies; ±0.6 kcal/mol)

CC#CC(C)(Cl)N(C)C → C=C=C=C(C)N(C)C.Cl (loss of hydrogen chloride)

Start (Å)
C 0.49 3.47 1.19
C 0.13 2.11 0.81
C -0.15 0.98 0.52
C -0.57 -0.37 0.15
C -1.99 -0.36 -0.40
Cl -0.72 -1.30 1.82
N 0.36 -1.00 -0.70
C 1.73 -1.00 -0.21
C -0.02 -2.32 -1.19
H 1.51 3.70 0.90
H -0.17 4.19 0.70
H 0.40 3.60 2.27
H -2.62 0.23 0.26
H -1.98 0.09 -1.39
H -2.40 -1.37 -0.45
H 2.39 -1.30 -1.02
H 1.86 -1.69 0.63
H 2.01 -0.00 0.11
H 0.77 -2.68 -1.84
H -0.94 -2.26 -1.77
H -0.16 -3.03 -0.37

Saddle point (Å), 31.3 kcal/mol above the start
C 0.32 3.00 1.71
C 0.14 2.04 0.72
C -0.06 1.05 0.01
C -0.45 -0.11 -0.59
C -1.86 -0.23 -1.08
Cl -0.53 1.23 3.94
N 0.37 -1.14 -0.72
C 1.74 -1.09 -0.24
C -0.01 -2.38 -1.38
H 1.35 3.26 1.92
H -0.35 3.85 1.66
H -0.05 2.31 2.69
H -2.36 0.73 -0.97
H -1.89 -0.52 -2.13
H -2.41 -0.98 -0.50
H 2.42 -1.32 -1.06
H 1.88 -1.82 0.56
H 1.96 -0.10 0.15
H 0.28 -2.36 -2.43
H -1.07 -2.55 -1.30
H 0.51 -3.20 -0.89

Product (Å), 19.2 kcal/mol from the start
C 0.69 3.35 0.80
C 0.29 2.18 0.31
C -0.08 1.06 -0.11
C -0.57 -0.15 -0.43
C -1.98 -0.28 -0.95
Cl -0.14 1.15 3.62
N 0.17 -1.30 -0.26
C 1.54 -1.13 0.15
C -0.07 -2.43 -1.14
H 1.70 3.48 1.17
H 0.03 4.21 0.79
H 0.08 1.91 2.60
H -2.47 0.69 -0.88
H -1.99 -0.60 -1.99
H -2.53 -1.00 -0.35
H 2.15 -0.67 -0.63
H 1.95 -2.11 0.40
H 1.58 -0.50 1.03
H 0.36 -2.28 -2.14
H -1.14 -2.62 -1.25
H 0.38 -3.31 -0.70

Changing bonds at start, saddle and product (Å; atoms numbered as listed): C1-H12 1.09, 1.26, 2.39; C4-Cl6 1.92, 4.72, 4.27; Cl6-H12 5.05, 1.72, 1.29